Calculated start, saddle point and product (electronic energies, gas phase; from a machine-learned potential, ±2 kJ/mol)

CO[C@H]1CC[C@H](O)NN1 → COC(CCC=O)NN

21
reactant, positions in Å
C -1.6 0.5 2.6
O -0.8 1.2 1.7
C -0.1 0.3 0.8
C -1.0 -0.2 -0.3
C -0.1 -1.0 -1.4
C 1.0 -0.1 -1.8
O 1.9 -0.8 -2.7
N 1.8 0.3 -0.6
N 0.9 1.2 0.1
H -1.9 1.2 3.3
H -1.0 -0.3 3.1
H -2.4 -0.0 2.1
H 0.4 -0.5 1.3
H -1.5 0.6 -0.8
H -1.8 -0.9 0.1
H -0.7 -1.3 -2.2
H 0.3 -1.9 -0.9
H 0.6 0.8 -2.4
H 2.3 -1.5 -2.2
H 2.5 0.9 -1.0
H 1.5 1.5 0.9

21
transition state, 178 kJ/mol above the reactant
C -1.4 0.1 2.7
O -0.6 1.0 1.8
C -0.1 0.2 0.7
C -1.0 -0.0 -0.4
C -0.3 -0.9 -1.5
C 0.9 -0.2 -2.0
O 1.9 -1.0 -2.4
N 1.7 0.5 -0.9
N 1.0 1.1 0.2
H -1.7 0.8 3.5
H -0.8 -0.7 3.1
H -2.2 -0.3 2.2
H 0.3 -0.7 1.1
H -1.4 0.9 -0.8
H -1.9 -0.6 -0.0
H -1.0 -1.1 -2.3
H 0.0 -1.8 -1.0
H 0.6 0.6 -2.8
H 2.3 -0.5 -1.1
H 2.2 1.3 -1.3
H 1.7 1.2 1.0

21
product, 47 kJ/mol relative to the reactant
C -1.4 -0.1 2.5
O -0.7 0.9 1.8
C -0.0 0.3 0.7
C -0.9 0.1 -0.5
C -0.4 -1.0 -1.5
C 0.6 -0.5 -2.5
O 1.4 -1.2 -3.1
N 2.0 0.7 -0.5
N 1.0 1.3 0.4
H -1.9 0.5 3.4
H -0.8 -0.8 2.9
H -2.2 -0.5 2.0
H 0.4 -0.7 1.0
H -1.1 1.0 -1.0
H -1.9 -0.3 -0.2
H -1.2 -1.4 -2.1
H 0.1 -1.9 -1.0
H 0.5 0.6 -2.8
H 2.7 0.1 -0.0
H 2.4 1.5 -1.0
H 1.5 1.5 1.3

Changing bonds at start, saddle and product (Å; atoms numbered as listed): C6–N8 1.46, 1.56, 2.74; O7–H19 0.96, 1.41, 3.57; N8–H19 2.44, 1.21, 1.02


C/C=C/CCON → CCC1CCON1

18
reactant, positions in Å
C 1.2 2.5 -1.1
C 0.2 1.8 -0.1
C 0.4 0.5 0.3
C -0.6 -0.2 1.2
C -1.3 -1.3 0.6
O -0.5 -2.5 0.5
N 0.3 -2.4 -0.7
H 1.6 3.4 -0.6
H 1.9 1.8 -1.4
H 0.6 2.9 -1.9
H -0.6 2.4 0.3
H 1.2 -0.0 -0.1
H -1.3 0.6 1.6
H -0.0 -0.5 2.1
H -2.1 -1.6 1.3
H -1.8 -1.1 -0.3
H 0.0 -3.3 -1.2
H 1.2 -2.6 -0.4

18
transition state, 244 kJ/mol above the reactant
C 1.1 1.6 -1.6
C 0.0 0.9 -0.9
C 0.4 0.1 0.3
C -0.6 -0.0 1.5
C -1.4 -1.3 1.1
O -0.4 -2.2 0.6
N 0.3 -1.3 -0.3
H 1.7 2.4 -1.1
H 1.9 0.9 -1.9
H 0.8 2.0 -2.5
H -0.8 1.6 -0.6
H 1.5 0.2 0.7
H -1.2 0.9 1.5
H -0.1 -0.2 2.4
H -1.8 -1.8 2.0
H -2.2 -1.0 0.4
H -0.2 -0.8 -1.2
H 1.2 -1.8 -0.4

18
product, -62 kJ/mol relative to the reactant
C 1.4 1.3 -1.6
C 0.1 1.2 -0.7
C 0.2 0.1 0.3
C -1.0 -0.1 1.2
C -1.2 -1.6 1.3
O 0.0 -2.1 0.8
N 0.3 -1.2 -0.3
H 2.3 1.4 -1.0
H 1.5 0.4 -2.2
H 1.3 2.1 -2.3
H 0.0 2.2 -0.2
H 1.1 0.3 1.0
H -1.9 0.4 0.7
H -0.9 0.4 2.2
H -1.3 -2.0 2.3
H -2.0 -1.9 0.6
H -0.8 1.0 -1.3
H 1.3 -1.5 -0.5

Changing bonds at start, saddle and product (Å; atoms numbered as listed): N7–H17 1.02, 1.14, 2.69; C2–H17 5.20, 1.78, 1.09; C3–N7 3.13, 1.58, 1.47